Calculated reactions, lowest barriers found (gas phase, electronic energies; reactants and products apart; closed-shell steps only)

{"reactant": "C=C1BC[C@@H]([C@H](C)O)[C@@]1(C)F", "reactions_kcal_mol": [{"product": "BC(=C)[C@](C)(F)C(=C)[C@H](C)O", "barrier": 42.4, "reaction_energy": 27.8, "error": 0.8}, {"product": "C=C1BC[C@@H]([C@H](C)O)C1=C.F", "barrier": 51.9, "reaction_energy": 14.1, "error": 0.8, "type": "loss of hydrogen fluoride"}, {"product": "CC1=C(C)[C@H]([C@](C)(O)F)CB1", "barrier": 65.5, "reaction_energy": -17.6, "error": 2.2}, {"product": "C=C1BC/C(=C\\C)C1(C)F.O", "barrier": 71.5, "reaction_energy": 11.8, "error": 0.8, "type": "loss of water"}, {"product": "C=C1BCCC1(C)F.CC=O", "barrier": 92.5, "reaction_energy": 13.7, "error": 0.8, "type": "loss of acetaldehyde"}]}

{"reactant": "C=C(C#CC)C(C)OC", "reactions_kcal_mol": [{"product": "C=O.CC#C/C(C)=C\\C", "barrier": 47.0, "reaction_energy": 8.3, "error": 0.4, "type": "loss of formaldehyde"}, {"product": "C=O.CC#C/C(C)=C/C", "barrier": 49.9, "reaction_energy": 10.0, "error": 0.4, "type": "loss of formaldehyde"}, {"product": "C=C1/C(=C\\C)COC1C", "barrier": 66.0, "reaction_energy": -27.6, "error": 2.0}, {"product": "C=C=C=CC.C=COC", "barrier": 69.0, "reaction_energy": 35.0, "error": 0.4}]}

{"reactant": "N=CC(S)=C=CN", "reactions_kcal_mol": [{"product": "NC=C=C([S-])C=[NH2+]", "barrier": 14.1, "reaction_energy": 12.1, "error": 0.5, "type": "[1,4] hydrogen shift"}, {"product": "N=CC(=S)/C=C\\N", "barrier": 40.5, "reaction_energy": -27.5, "error": 0.5, "type": "[1,3] hydrogen shift"}, {"product": "N=CC(=S)/C=C/N", "barrier": 41.6, "reaction_energy": -22.1, "error": 0.5, "type": "[1,3] hydrogen shift"}, {"product": "NC#C/C(S)=C\\N", "barrier": 43.8, "reaction_energy": 3.0, "error": 0.5, "type": "[1,5] hydrogen shift"}, {"product": "N=CC#CC=N.S", "barrier": 49.0, "reaction_energy": 24.8, "error": 0.5, "type": "loss of hydrogen sulfide"}]}

{"reactant": "COC(O)(F)OCN", "reactions_kcal_mol": [{"product": "COC(=O)OCN.F", "barrier": 24.5, "reaction_energy": -7.6, "error": 0.6, "type": "loss of hydrogen fluoride"}, {"product": "CO.NCOC(=O)F", "barrier": 43.1, "reaction_energy": 2.9, "error": 0.6, "type": "loss of methanol"}, {"product": "COC(=O)F.NCO", "barrier": 48.4, "reaction_energy": 4.1, "error": 0.6}]}

{"reactant": "C=C(C)/C(=C\\C)SC=O", "reactions_kcal_mol": [{"product": "C=CC(SC=O)=C(C)C", "barrier": 39.2, "reaction_energy": -0.8, "error": 0.7, "type": "[1,5] hydrogen shift"}, {"product": "CC1=C(SC=O)C(C)C1", "barrier": 42.2, "reaction_energy": 2.8, "error": 0.6, "type": "ring closure (ring of 4)"}, {"product": "C=C1CC(O)S/C1=C/C", "barrier": 43.3, "reaction_energy": -5.8, "error": 0.6}, {"product": "CC=C=C(C)C.O=C=S", "barrier": 49.6, "reaction_energy": -0.7, "error": 0.6}]}

{"reactant": "CC#C[C@@](C)(O)[C@@H](C)CC", "reactions_kcal_mol": [{"product": "C=CCC.CC=C=C(C)O", "barrier": 60.6, "reaction_energy": 25.0, "error": 0.4}, {"product": "CC#C/C(C)=C(\\C)CC.O", "barrier": 70.0, "reaction_energy": 7.8, "error": 0.4, "type": "loss of water"}, {"product": "C#CC.CCC(C)C(C)=O", "barrier": 78.8, "reaction_energy": 10.5, "error": 0.4}]}

{"reactant": "N#C[CH-]c1ccc(F)cc1", "reactions_kcal_mol": [{"product": "N#CCc1[c-]cc(F)cc1", "barrier": 61.5, "reaction_energy": 31.3, "error": 0.7, "type": "[1,3] hydrogen shift"}, {"product": "N=C=[C-]c1ccc(F)cc1", "barrier": 98.4, "reaction_energy": 35.2, "error": 1.0}, {"product": "N#CC1[C-]2C=CC1(F)C=C2", "barrier": 98.4, "reaction_energy": 80.6, "error": 0.8, "type": "ring closure (ring of 5)"}, {"product": "N#C[C-]=C1C=CC(F)C=C1", "barrier": 107.2, "reaction_energy": 36.6, "error": 0.8, "type": "[1,5] hydrogen shift"}, {"product": "[CH-]=C1C=CC(F)=CC1C#N", "barrier": 138.5, "reaction_energy": 64.1, "error": 0.7, "type": "[1,3] shift of a group"}]}

{"reactant": "C[Si](C)(C)N1C(=O)CC(=O)NC1=O", "reactions_kcal_mol": [{"product": "C[Si](C)(C)N1C(=O)CC(=O)N=C1O", "barrier": 46.1, "reaction_energy": 18.3, "error": 0.9, "type": "[1,3] hydrogen shift"}, {"product": "C[Si](C)(C)N1C(=O)CC(O)=NC1=O", "barrier": 48.0, "reaction_energy": 14.3, "error": 0.9, "type": "[1,3] hydrogen shift"}, {"product": "C[Si](C)(C)N(C(N)=O)C(=O)C=C=O", "barrier": 74.1, "reaction_energy": 29.9, "error": 0.9}, {"product": "C[Si](C)(C)NC(=O)CC(=O)N=C=O", "barrier": 83.9, "reaction_energy": 19.1, "error": 0.9}, {"product": "C[Si](C)(C)N(C(=N)O)C(=O)C=C=O", "barrier": 85.8, "reaction_energy": 48.8, "error": 0.9}, {"product": "C[Si](C)(C)N1CC(=O)NC1=O.[C-]#[O+]", "barrier": 111.8, "reaction_energy": 15.2, "error": 0.9, "type": "loss of carbon monoxide"}, {"product": "CC(=O)N(C(=O)N=C=O)[Si](C)(C)C", "barrier": 112.9, "reaction_energy": 21.8, "error": 0.9}]}

{"reactant": "Brc1ccncn1.SC1=C(Cl)SC1", "reactions_kcal_mol": [{"product": "ClC1=C(SC2C=C(Br)N=CN2)CS1", "barrier": 17.1, "reaction_energy": -2.7, "error": 0.9, "type": "addition"}, {"product": "S[C@@]12CS[C@]1(Cl)N1C=N[C@H]2C=C1Br", "barrier": 34.3, "reaction_energy": 6.2, "error": 1.0, "type": "[4+2] cycloaddition"}, {"product": "S=C1CS[C@@]1(Cl)[C@H]1CN=CN=C1Br", "barrier": 38.5, "reaction_energy": 1.4, "error": 0.9, "type": "addition"}, {"product": "S=C1CS[C@@]1(Cl)[C@H]1CC(Br)=NC=N1", "barrier": 38.6, "reaction_energy": -4.3, "error": 0.9, "type": "addition"}, {"product": "S[C@@]12CS[C@]1(Cl)[C@@]1(Br)C=CN2C=N1", "barrier": 40.1, "reaction_energy": 9.8, "error": 0.9, "type": "[4+2] cycloaddition"}]}

{"reactant": "C#CC(C)(N)/N=C/F", "reactions_kcal_mol": [{"product": "C=C=C(C)N.N#CF", "barrier": 54.8, "reaction_energy": 24.5, "error": 0.6}, {"product": "CC1(/N=C/F)[C-]=C[NH2+]1", "barrier": 55.1, "reaction_energy": 49.9, "error": 0.6, "type": "ring closure (ring of 4)"}, {"product": "C#CC(C)=N.N=CF", "barrier": 58.0, "reaction_energy": 11.8, "error": 0.6}, {"product": "C#CC(=C)N.N=CF", "barrier": 61.2, "reaction_energy": 15.3, "error": 0.6}]}

{"reactant": "C=C(O)C(=C=N)/C(O)=N/C", "reactions_kcal_mol": [{"product": "C=C(O)/C(C#N)=C(\\O)NC", "barrier": 28.7, "reaction_energy": -29.0, "error": 0.7, "type": "[1,5] hydrogen shift"}, {"product": "C=C(O)C(=C=NC)C#N.O", "barrier": 51.9, "reaction_energy": 4.5, "error": 0.7, "type": "loss of water"}, {"product": "C/N=C(\\O)C=C=N.C=C=O", "barrier": 63.4, "reaction_energy": 16.6, "error": 0.7, "type": "loss of ketene"}]}

{"reactant": "C=C=C1BCS1", "reactions_kcal_mol": [{"product": "C1=[S+]C[BH-]2CC=12", "barrier": 38.4, "reaction_energy": 16.8, "error": 0.5}, {"product": "B=C1CSC1=C", "barrier": 39.3, "reaction_energy": 19.3, "error": 0.5}]}